Computed reactions and their energies (gas phase, no zero-point energy; reactants and products apart; machine-learned potential, ±0.5 kcal/mol)

From CS(=O)(=O)C=C=O.O=CO

| product | reaction energy (kcal/mol) |
|---|---|
| CS(=O)(=O)CC(=O)OC=O | -22 |
| CS(=O)(O)=CC(=O)OC=O | 11 |
| CS(=O)(O)=CC(=O)C(=O)O | 9 |
| CS(=O)(=CC=O)OC(=O)O | 11 |

From C=C=O.O=CO

| product | reaction energy (kcal/mol) |
|---|---|
| C=C(O)OC=O | -7 |
| CC(=O)OC=O | -25 |
| O=C1CC(O)O1 | -14 |
| C=C1OC(O)O1 | 10 |
| C#COC(O)O | 33 |

From CC#CC=C=O.O=CO

| product | reaction energy (kcal/mol) |
|---|---|
| CC1=C=CC(=O)OC1O | 2 |
| C=C=C(C=C=O)C(O)O | 2 |
| CC1=C=CC(=O)C(O)O1 | 16 |
| CC(=C=CC=O)C(=O)O | -30 |

From C#[N+][O-].O=C=CC(=O)O

| product | reaction energy (kcal/mol) |
|---|---|
| O=C(O)C1ON=CC1=O | -37 |
| O=C=CC1(O)OC=NO1 | -18 |
| O=C=CC(=O)O/N=C\O | -28 |
| C#N.O=C=CC1(O)OO1 | 33 |